Lowest calculated barriers found (electronic energies, gas phase)

Start: C=C[C@@]1(OC)CC[C@H]1CC

| product | barrier (kcal/mol) | reaction energy (kcal/mol) | kind |
|---|---|---|---|
| C/C=C\CC/C(=C\C)OC | 47 ± 1 | -6 ± 1 |  |
| C=CC(CC)/C(=C\C)OC | 61 ± 2 | -3 ± 1 |  |
| C=CC(C)(OC)C(=C)CC | 90 ± 2 | -2 ± 1 |  |